Computed reactions, easiest found (gas phase, no zero-point energy; products apart; machine-learned potential)

# O[C]CCCl
* O[C@H]1C[C@H]1Cl, barrier 114 ± 1 kJ/mol, ΔE = -142 ± 2 kJ/mol
* O[C@H]1C[C@@H]1Cl, barrier 119 ± 1 kJ/mol, ΔE = -145 ± 2 kJ/mol
* OC1(Cl)CC1, barrier 166 ± 2 kJ/mol, ΔE = -159 ± 2 kJ/mol
* C=C.Cl.[C-]#[O+], barrier 209 ± 9 kJ/mol, ΔE = -146 ± 2 kJ/mol
* CCCl.[C-]#[O+], barrier 250 ± 1 kJ/mol, ΔE = -235 ± 2 kJ/mol

---

# O[C]CC1CCC1
* C=C1CCC1.[C-]#[O+].[H][H], barrier 161 ± 1 kJ/mol, ΔE = -73 ± 1 kJ/mol
* CC1CCC1.[C-]#[O+], barrier 232 ± 1 kJ/mol, ΔE = -230 ± 1 kJ/mol
* CC1C[C]OCC1, barrier 272 ± 9 kJ/mol, ΔE = -68 ± 1 kJ/mol
* C=C.C=CC[C]O, barrier 275 ± 8 kJ/mol, ΔE = 84 ± 1 kJ/mol
* C[C@@H]1C[C@H]([C]O)C1, barrier 391 ± 1 kJ/mol, ΔE = -24 ± 1 kJ/mol

---

# O[C]CCF
* C=C.F.[C-]#[O+], barrier 120 ± 2 kJ/mol, ΔE = -171 ± 2 kJ/mol
* O[C@H]1C[C@H]1F, barrier 123 ± 1 kJ/mol, ΔE = -136 ± 1 kJ/mol
* C=C[C]O.F, barrier 226 ± 2 kJ/mol, ΔE = 21 ± 2 kJ/mol
* OC1(F)CC1, barrier 229 ± 2 kJ/mol, ΔE = -179 ± 2 kJ/mol
* CCF.[C-]#[O+], barrier 261 ± 2 kJ/mol, ΔE = -236 ± 2 kJ/mol

---

# CP(C)C[C]O
* C=C(O)P(C)C, barrier 47 ± 2 kJ/mol, ΔE = -192 ± 2 kJ/mol
* C=[PH](C)C.[C-]#[O+], barrier 61 ± 2 kJ/mol, ΔE = -69 ± 2 kJ/mol
* C=C=O.CPC, barrier 134 ± 2 kJ/mol, ΔE = -112 ± 2 kJ/mol
* CP1CC1(C)O, barrier 174 ± 2 kJ/mol, ΔE = -169 ± 2 kJ/mol
* C.C=PC.[C-]#[O+], barrier 281 ± 9 kJ/mol, ΔE = -110 ± 2 kJ/mol

---

# N#Cc1ccc(C[C]O)cc1
* C=C1C=CC(C#N)=CC1.[C-]#[O+], barrier 75 ± 3 kJ/mol, ΔE = -85 ± 3 kJ/mol
* Cc1ccc(C#N)cc1.[C-]#[O+], barrier 241 ± 3 kJ/mol, ΔE = -220 ± 3 kJ/mol

---

# O[C]COC(F)(F)F
* C=C=O.OC(F)(F)F, barrier 91 ± 2 kJ/mol, ΔE = -169 ± 2 kJ/mol
* O/C=C\OC(F)(F)F, barrier 99 ± 2 kJ/mol, ΔE = -180 ± 2 kJ/mol

---

# O[C]Cc1ccccc1
* C=C1C=CC=CC1.[C-]#[O+], barrier 69 ± 2 kJ/mol, ΔE = -86 ± 2 kJ/mol
* O/C=C\c1ccccc1, barrier 103 ± 2 kJ/mol, ΔE = -197 ± 2 kJ/mol
* O[C]C=C1C=CCC=C1, barrier 415 ± 2 kJ/mol, ΔE = 76 ± 2 kJ/mol